Retro-[2+1] cycloaddition: 5 computed examples (gas phase, electronic energies; products apart; from a machine-learned potential)

barrier, reaction energy in kJ/mol
CB1SC1N=O>>C#[N+][O-].CB=S  56 ± 2  9 ± 2
C[C@H]1O[C@@]12C=C2O>>CC=O.OC1=C=C1  101 ± 1  71 ± 1
O=C1CN1S>>C=NS.[C-]#[O+]  109 ± 2  -75 ± 1
C=NCC(=O)C1CC1=O>>C=CC(=O)CN=C.[C-]#[O+]  209 ± 9  -67 ± 3
C=C(O)C1(C=O)CC1=O>>C=C(O)C(=C)C=O.[C-]#[O+]  214 ± 9  -86 ± 2